Calculated reaction path (gas phase, electronic energies; ±0.6 kcal/mol)

C=CN(C)CC(C)Cl → C=CCN(C)C=C.Cl (loss of hydrogen chloride)

20
reactant, positions in Å
C 1.836 -2.065 -0.864
C 0.629 -1.526 -0.634
N 0.229 -0.856 0.501
C 1.214 -0.631 1.533
C -0.895 0.038 0.381
C -0.671 1.312 -0.426
C -1.960 2.083 -0.620
Cl 0.525 2.366 0.405
H 1.998 -2.623 -1.772
H 2.656 -1.976 -0.169
H -0.156 -1.633 -1.374
H 0.745 -0.118 2.368
H 1.598 -1.592 1.878
H 2.056 -0.026 1.185
H -1.239 0.309 1.380
H -1.709 -0.504 -0.110
H -0.212 1.066 -1.382
H -2.401 2.329 0.345
H -1.781 3.009 -1.161
H -2.670 1.479 -1.184

20
transition state, 57.2 kcal/mol above the reactant
C 1.909 -1.884 -1.052
C 0.636 -1.571 -0.775
N 0.158 -1.009 0.397
C 1.132 -0.631 1.404
C -1.015 -0.195 0.263
C -0.862 1.081 -0.495
C -1.906 2.003 -0.628
Cl 0.111 2.599 1.450
H 2.137 -2.387 -1.978
H 2.721 -1.675 -0.373
H -0.143 -1.795 -1.497
H 0.612 -0.233 2.270
H 1.695 -1.517 1.691
H 1.826 0.135 1.049
H -1.438 0.038 1.242
H -1.780 -0.762 -0.283
H 0.085 1.266 -0.989
H -1.336 2.554 0.313
H -1.856 2.719 -1.436
H -2.889 1.705 -0.289

20
product, 17.9 kcal/mol relative to the reactant
C 1.933 -1.936 -0.909
C 0.608 -1.753 -0.808
N -0.068 -1.132 0.227
C 0.738 -0.483 1.236
C -1.289 -0.432 -0.138
C -1.056 0.911 -0.769
C -1.677 2.029 -0.392
Cl 0.761 3.256 1.903
H 2.323 -2.510 -1.734
H 2.632 -1.553 -0.182
H -0.050 -2.147 -1.572
H 0.086 -0.069 2.003
H 1.396 -1.216 1.701
H 1.359 0.325 0.831
H -1.912 -0.319 0.752
H -1.832 -1.071 -0.838
H -0.341 0.936 -1.586
H 0.081 2.607 1.030
H -1.504 2.971 -0.895
H -2.393 2.024 0.421

Bond lengths, start to saddle to product (Å; atoms in order): C6–Cl8 1.80, 2.65, 3.99; C7–H18 1.09, 1.23, 2.33; Cl8–H18 2.93, 1.84, 1.28